Computed reactions and barriers (electronic energies, gas phase; relative to the pair in contact; products in contact)

CO[C:1](=O)OCCCl.[O-][N+]([O-])=[CH2:2] → CO[C:1]([O-])(OCCCl)[CH2:2][N+](=O)[O-] (addition): formed C1–C2; Ea = 16.0 ± 0.8 kcal/mol; ΔE = +3.3 ± 0.8 kcal/mol

C=[N+]([O-])[O-:3].COC(=O)[O:2][CH2:1]CCl → C=[N+]([O-])[O:3][CH2:1]CCl.COC([O-])=[O:2] (substitution at carbon): broken C1–O2; formed C1–O3; Ea = 25.0 ± 0.9 kcal/mol; ΔE = -1.4 ± 0.8 kcal/mol

COC(=O)O[CH2:1][CH2:2][Cl:3].[O-][N+]([O-])=[CH2:4] → COC(=O)O[CH:1]=[CH2:2].O=[N+]([O-])[CH3:4].[Cl-:3] (loss of chloride): broken C1–H5, C2–Cl3; formed H5–C4; Ea = 36.1 ± 0.8 kcal/mol; ΔE = -13.4 ± 0.8 kcal/mol

O=C(OCCCl)[O:1][CH3:2].[O-][N+]([O-])=[CH2:3] → O=C(OCCCl)[O-:1].O=[N+]([O-])[CH2:3][CH3:2] (substitution at carbon): broken O1–C2; formed C2–C3; Ea = 58.2 ± 0.8 kcal/mol; ΔE = -36.3 ± 0.8 kcal/mol

CO[C:1](OCCCl)=[O:2].[O-][N+:4]([O-])=[CH2:3] → CO[C:1]1(OCCCl)[O:2][CH2:3]1.O=[N:4][O-] (exchange): broken C3–N4; formed C1–C3, O2–C3; Ea = 85.5 ± 2.2 kcal/mol; ΔE = +25.1 ± 0.9 kcal/mol